[1,5] hydrogen shift, calculated barrier and reaction energy (gas phase, no zero-point energy; closed-shell steps only; from a machine-learned potential)

barrier, reaction energy in kcal/mol
- CP/C=C/N=C(\O)F → CPC/C=N\C(=O)F: 23.7 ± 0.6, -12.8 ± 0.6
- C#C/C(P)=C(\S)OCC → C=C=C(P)C(=S)OCC: 26.6 ± 0.6, -16.1 ± 0.6
- C=C(C)/C(Cl)=C(\F)S → CC(C)=C(Cl)C(F)=S: 52.3 ± 0.6, -10.2 ± 0.6
- CC1=C(F)CCCC1=O → CC1=C(O)CCC=C1F: 89.7 ± 0.6, 14.9 ± 0.6
- C/C=C(CC)\C(O)=C/N → CCC(CC)=C(O)C=N: 30.6 ± 0.6, -5.0 ± 0.6
- C=CC(=C=C=C=O)C#N → C=C=C(C#N)C#CC=O: 70.0 ± 0.6, 15.6 ± 0.6
- NC(O)/C=C\S → [NH3+]C(O)/C=C\[S-]: 8.7 ± 0.4, 8.2 ± 0.4
- C=C/C(=C\N)N(P)CC(C)S → C/C=C(\C=N)N(P)CC(C)S: 32.7 ± 0.8, -0.9 ± 0.8
- CC1=C(N)N=C=C1 → CC1=C=CN=C1N: 68.1 ± 2.1, 0.8 ± 2.1
- CN(C)C1=CPCC1=O → CN(C)C1=C(O)CP=C1: 70.1 ± 2.1, 7.3 ± 0.6